Easiest reactions found, calculated (electronic energies, gas phase; products apart)

Reactions of C=CC(=C)C(=O)C(C)(N)S
→ C=CC(=C)C(=O)C(C)([NH3+])[S-]: barrier 27.5 ± 0.7 kcal/mol, ΔE 15.0 ± 0.7 kcal/mol  ([1,3] hydrogen shift)
→ C=C[C@@]1(C)S[C@](C)(N)C1=O: barrier 40.8 ± 2.1 kcal/mol, ΔE -7.4 ± 0.7 kcal/mol
→ C=CC(=C)C(=O)C(C)=N.S: barrier 40.9 ± 0.7 kcal/mol, ΔE 16.0 ± 0.7 kcal/mol  (loss of hydrogen sulfide)
→ C=C1C(=O)[C@@](C)(S)N[C@H]1C: barrier 82.1 ± 0.8 kcal/mol, ΔE -14.1 ± 0.7 kcal/mol
Reactions of CCOC(=O)COCO
→ CCO.O=C1COCO1: barrier 50.1 ± 0.4 kcal/mol, ΔE 13.3 ± 0.4 kcal/mol  (loss of ethanol)
→ C=O.CCOC(=O)CO: barrier 51.5 ± 0.4 kcal/mol, ΔE 15.1 ± 0.4 kcal/mol  (loss of formaldehyde)
→ C=C.O=C(O)COCO: barrier 54.1 ± 0.4 kcal/mol, ΔE 18.8 ± 0.4 kcal/mol  (loss of ethylene)
→ C=C(O)OCC.O=CO: barrier 71.7 ± 0.5 kcal/mol, ΔE 11.7 ± 0.4 kcal/mol  (loss of formic acid)
→ CCO/C(O)=C\OCO: barrier 78.2 ± 0.4 kcal/mol, ΔE 32.4 ± 0.4 kcal/mol  ([1,3] hydrogen shift)
Reactions of C=C(N)/C(OOC)=C(\S)CCl
→ COO/C(C(=S)CCl)=C(/C)N: barrier 14.6 ± 0.8 kcal/mol, ΔE -10.4 ± 0.8 kcal/mol  ([1,5] hydrogen shift)
Reactions of C=C=C/C(N)=C(\C)F
→ C=C1C=C(N)C1(C)F: barrier 31.1 ± 0.6 kcal/mol, ΔE -8.8 ± 0.6 kcal/mol  (ring closure (ring of 4))
→ C=C/C=C(/N)C(=C)F: barrier 33.6 ± 0.6 kcal/mol, ΔE -10.6 ± 0.6 kcal/mol  ([1,5] hydrogen shift)
→ C#CC.CC(F)=C=N: barrier 72.0 ± 0.6 kcal/mol, ΔE 42.0 ± 0.6 kcal/mol